[1,2] shift of a group, calculated reaction energy and barrier (gas phase, no zero-point energy; closed-shell steps only)

(reaction energy, barrier; kcal/mol)
COCC(S)Br | COC[CH-][SH+]Br | 27.1 ± 0.4 | 43.5 ± 0.5
CC(Cl)(C#CC#N)CF | [C-]#[N+]C#CC(C)(Cl)CF | 28.1 ± 0.6 | 67.0 ± 0.7
CC(OCN)C(=O)N=O | CC(OCN)[N+]([O-])=C=O | 14.1 ± 2.1 | 37.5 ± 2.1
C=C(C)C(S)SN(CO)OC | C=C(C)C(S)/S(=N/CO)OC | -7.5 ± 0.8 | 37.7 ± 0.8
O=[N+]([O-])CN=C=S | O=NOCN=C=S | -1.6 ± 0.5 | 60.3 ± 0.5
C[N+](=C=C([O-])F)C#N | CN(C#N)C(F)=C=O | -6.1 ± 0.6 | 25.2 ± 0.6